Ring closure (ring of 6), calculated barrier and reaction energy (electronic energies, gas phase; closed-shell steps only; ±3 kJ/mol)

(barrier, reaction energy; kJ/mol)
CC(=O)NC/[O+]=C/CF → CC1=[NH+]COC(CF)O1: 13, -96
C=C(C)/C(CS)=C(\C=O)SC → CSC1=COCC(C)=C1CS: 99, -21
C\C=N/C=N\C(CC)=C1\CN1 → CCC1=NC=N[C@H](C)[C@@]12CN2: 107, -144
C=C/C=C(O)\C(=C\C)N=C → C=NC1=C(O)C=CCC1C: 138, -73
C=CC1=C(C(C)N)C1 → CC1[NH2+]CC=C2C[C-]21: 200, 189
C=C/C(C)=C(\C#N)CCO → CC1=CCN=C=C1CCO: 248, 201